Computed reactions and barriers (electronic energies, gas phase; relative to separate molecules; products apart, ions in contact; closed-shell steps only)

reactant: COC(=S)[C:4]#C[CH2:3][O:2][CH3:1]
product: COC(=S)[CH:4]=C=[CH2:3].[CH2:1]=[O:2]
bonds: broken C1–H5, O2–C3; formed C4–H5
barrier: 2.03 ± 0.03 eV
reaction energy: 0.20 ± 0.03 eV

reactant: COC(C#C[CH2:1]OC)=[S:2]
product: COC(=C=C=[CH:1]OC)[SH:2]
bonds: broken C1–H3; formed S2–H3
barrier: 2.36 ± 0.03 eV
reaction energy: 0.75 ± 0.03 eV

reactant: COC[C:1]#C[C:2](=S)[O:3][CH3:4]
product: COC[CH:1]=C=[C:2]=S.[O:3]=[CH2:4]
bonds: broken C2–O3, C4–H5; formed C1–H5
barrier: 2.63 ± 0.03 eV
reaction energy: 1.01 ± 0.03 eV

reactant: COC(=S)[C:3]#C[CH2:2][O:1]C
product: COC(=S)[C:3](=C=[CH2:2])[O:1]C
bonds: broken O1–C2; formed O1–C3
barrier: 3.51 ± 0.09 eV
reaction energy: -0.17 ± 0.03 eV

reactant: CC(C)(C)C[CH:3]1[N:1](C)[O:2]1
product: CC(C)(C)C[C:3]([NH:1]C)=[O:2]
bonds: broken N1–O2, C3–H4; formed N1–H4
barrier: 1.68 ± 0.09 eV
reaction energy: -2.89 ± 0.03 eV

reactant: CC(C)(C)CC1[N:2]([CH3:1])[O:3]1
product: CC(C)(C)CC([N:2]=[CH2:1])[OH:3]
bonds: broken C1–H4, N2–O3; formed O3–H4
barrier: 2.14 ± 0.03 eV
reaction energy: -1.68 ± 0.03 eV

reactant: CN1[O:1][CH:2]1[CH2:3]C(C)(C)C
product: CN([OH:1])/[CH:2]=[CH:3]/C(C)(C)C
bonds: broken O1–C2, C3–H4; formed O1–H4
barrier: 2.92 ± 0.03 eV
reaction energy: -0.15 ± 0.03 eV

reactant: COC(/C(F)=C\[OH:2])=[CH2:1]
product: CO/C(=C(\F)C=[O:2])[CH3:1]
bonds: broken O2–H3; formed C1–H3
barrier: 1.10 ± 0.02 eV
reaction energy: -0.22 ± 0.02 eV

reactant: CO[C:2](=[CH2:1])/[C:3](F)=C\[OH:4]
product: CO[C@@H:2]1[CH2:1][C@@:3]1(F)C=[O:4]
bonds: broken O4–H5; formed C1–C3, C2–H5
barrier: 3.28 ± 0.09 eV
reaction energy: 0.34 ± 0.02 eV

reactant: CC1C[C:2](=[S:3])C1.N/C(=C/F)C[OH:1]
product: C[C@H]1C[C@:2]([O:1]C/C(N)=C\F)([SH:3])C1
bonds: broken O1–H4; formed O1–C2, H4–S3
barrier: 1.18 ± 0.04 eV
reaction energy: -0.69 ± 0.04 eV

reactant: CC1CC(=[S:3])[CH2:4]1.N/[C:1](CO)=[CH:2]/F
product: C[C@@H]1CC([S:3][C@H:2](F)[C@H:1](N)CO)=[CH:4]1
bonds: broken C4–H5; formed C1–H5, C2–S3
barrier: 1.28 ± 0.04 eV
reaction energy: -0.78 ± 0.04 eV

reactant: CC1C[C:2](=[S:3])C1.N/C(=C/F)C[OH:1]
product: C[C@H]1C[C@H:2]([S:3][O:1]C/C(N)=C\F)C1
bonds: broken O1–H4; formed O1–S3, H4–C2
barrier: 2.49 ± 0.04 eV
reaction energy: -0.12 ± 0.04 eV

reactant: C(#[N:1])[CH2:2][O:3]C#[N:4]
product: C(=[N:1][N:4]=C=[O:3])=[CH2:2]
bonds: broken C2–O3; formed N1–N4
barrier: 1.82 ± 0.02 eV
reaction energy: 0.90 ± 0.02 eV

reactant: N#C[CH2:1][O:2]C#[N:3]
product: N#C[CH2:1][N:3]=C=[O:2]
bonds: broken C1–O2; formed C1–N3
barrier: 2.86 ± 0.02 eV
reaction energy: -1.28 ± 0.02 eV

reactant: CO/[N:1]=C(\C)[CH2:2]F
product: CO[NH:1]/C(C)=[CH:2]/F
bonds: broken C2–H3; formed N1–H3
barrier: 2.83 ± 0.02 eV
reaction energy: 0.67 ± 0.02 eV

reactant: FC/C(=N/[O:2][CH3:1])[CH3:3]
product: FCC(N=[O:2])=[CH2:3].[CH4:1]
bonds: broken C1–O2, C3–H4; formed C1–H4
barrier: 3.48 ± 0.09 eV
reaction energy: 1.19 ± 0.02 eV

reactant: C1CC(=[S:1])[PH:2]C1.CSS/[CH:4]=[CH:3]\C
product: CSS[CH:4]([S:1]C1=[P:2]CCC1)[CH2:3]C
bonds: broken P2–H5; formed S1–C4, H5–C3
barrier: 0.99 ± 0.04 eV
reaction energy: -1.21 ± 0.04 eV

reactant: C/C=C\[S:2][S:3]C.C1CPC(=[S:1])C1
product: C/C=C\[S-:2].C[S:3]/[S+:1]=C1\CCCP1
bonds: broken S2–S3; formed S1–S3
barrier: 1.80 ± 0.09 eV
reaction energy: 1.50 ± 0.09 eV

reactant: CSS/[CH:3]=[CH:2]\C.S=C1PCC[CH2:1]1
product: CSS[CH2:3][C@@H:2](C)[C@@H:1]1CCPC1=S
bonds: broken C1–H4; formed C1–C2, H4–C3
barrier: 2.96 ± 0.04 eV
reaction energy: -0.97 ± 0.04 eV

reactant: C1NOC(=[NH:3])S1.C=C1S[PH:2][S:1]1
product: C=C(S[PH:2]/[N:3]=C1\ONCS1)[SH:1]
bonds: broken S1–P2, N3–H4; formed S1–H4, P2–N3
barrier: 0.89 ± 0.03 eV
reaction energy: -0.50 ± 0.03 eV

reactant: C1NOC(=[NH:3])S1.C=C1S[PH:2][S:1]1
product: C=C(S[PH:2]/[NH+:3]=C1\ONCS1)[S-:1]
bonds: broken S1–P2; formed P2–N3
barrier: 0.91 ± 0.03 eV
reaction energy: 0.42 ± 0.03 eV

reactant: C[CH:1]1[O:2][C:3](=C=C=O)[C:4]1=N
product: C[CH:1]=[C:4]=N.O=C=C=[C:3]=[O:2]
bonds: broken C1–O2, C3–C4
barrier: 2.04 ± 0.09 eV
reaction energy: -0.12 ± 0.03 eV

reactant: CC1O[C:1](=C=[C:2]=O)[C:3]1=[NH:4]
product: CC(O[C:1]#C[CH:2]=O)[C:3]#[N:4]
bonds: broken C1–C3, N4–H5; formed C2–H5
barrier: 2.21 ± 0.03 eV
reaction energy: 0.41 ± 0.03 eV

reactant: CC1OC(=C=[C:1]=[O:2])C1=[NH:3]
product: CC1OC2=C=[C:1]([OH:2])[N:3]=C21
bonds: broken N3–H4; formed C1–N3, O2–H4
barrier: 3.45 ± 0.03 eV
reaction energy: 2.88 ± 0.03 eV

reactant: C[CH:1]1OC(=C=C=O)[C:2]1=[NH:3]
product: C[CH2:1]OC(=C=C=O)[C:2]#[N:3]
bonds: broken C1–C2, N3–H4; formed C1–H4
barrier: 3.77 ± 0.03 eV
reaction energy: -0.47 ± 0.03 eV

reactant: C/C=[C:1](\[CH2:2]C)[O:3]C#[C:4]CF
product: CC=[C:1]=[CH:2]C.FC[CH:4]=C=[O:3]
bonds: broken C1–O3, C2–H5; formed C4–H5
barrier: 1.87 ± 0.03 eV
reaction energy: -0.13 ± 0.03 eV

reactant: CCC/[N:1]=C(\CC)[SH:2]
product: CCC[NH:1]C(CC)=[S:2]
bonds: broken S2–H3; formed N1–H3
barrier: 1.29 ± 0.03 eV
reaction energy: -0.59 ± 0.02 eV

reactant: C=[C:1]=C(OC1(C)CCC1)[OH:2]
product: C=[CH:1]C(OC1(C)CCC1)=[O:2]
bonds: broken O2–H3; formed C1–H3
barrier: 1.39 ± 0.02 eV
reaction energy: -1.92 ± 0.02 eV

reactant: C=[C:1]=C(O)[O:2][C:3]1(C)CC[CH2:4]1
product: C=[CH:1]C(O)=[O:2].C[C:3]1=[CH:4]CC1
bonds: broken O2–C3, C4–H5; formed C1–H5
barrier: 1.54 ± 0.02 eV
reaction energy: -1.00 ± 0.02 eV

reactant: C=[C:1]=C(O)[O:2][C:3]1([CH3:4])CCC1
product: C1C[C:3](=[CH2:4])C1.C=[CH:1]C(O)=[O:2]
bonds: broken O2–C3, C4–H5; formed C1–H5
barrier: 1.60 ± 0.02 eV
reaction energy: -0.97 ± 0.02 eV

reactant: C=C=[C:1]([OH:2])[O:3]C1(C)CCC1
product: C=C=[C:1]=[O:2].CC1([OH:3])CCC1
bonds: broken C1–O3, O2–H4; formed O3–H4
barrier: 1.90 ± 0.02 eV
reaction energy: 0.53 ± 0.02 eV

reactant: C=C=C(O)[O:1][C:2]1(C)CC[CH2:3]1
product: C=C=C(O)[OH:1].C[C:2]1=[CH:3]CC1
bonds: broken O1–C2, C3–H4; formed O1–H4
barrier: 2.71 ± 0.02 eV
reaction energy: 0.94 ± 0.02 eV

reactant: C=C=C(O)O[C:1]1([CH3:2])CC[CH2:3]1
product: C=C=C(O)O[C:1](CC[CH3:3])=[CH2:2]
bonds: broken C1–C3, C2–H4; formed C3–H4
barrier: 4.45 ± 0.02 eV
reaction energy: -0.05 ± 0.02 eV